Calculated relative energies of isomers, kcal/mol (electronic energies, gas phase; best shapes found; from a machine-learned potential, ±0.6 kcal/mol)

COC(F)CC=S  0.0
COC(F)/C=C\S  2.3
CO/C=C/C(F)S  8.7

CCC(F)CCC(=O)F  0.0
CCC(F)(CC)C(=O)F  3.1
CC[C@]1(F)CC[C@@]1(O)F  22.0